Isomers by computed energy, kcal/mol (electronic energies, gas phase; best shapes found; machine-learned potential, ±0.6 kcal/mol)

CC(=O)OC/[S+]=C(\C)O < CC(=O)OC[SH+]C(C)=O < C=C(O)[SH+]COC(C)=O
0, 11, 24